Calculated reactions, lowest barriers found (electronic energies, gas phase; products apart; closed-shell steps only; from a machine-learned potential)

**CNC1CCCNO1**

| product | reaction energy (kJ/mol) | barrier (kJ/mol) | kind |
|---|---|---|---|
| C/N=C/CCCNO | 37 ± 2 | 225 ± 3 |  |
| CNC1CCC[NH+]1[O-] | 46 ± 2 | 226 ± 3 | [1,2] shift of a group |
| C/N=C\CCCNO | 52 ± 2 | 246 ± 2 |  |
| CN/C=C/CCNO | 52 ± 2 | 253 ± 2 |  |

---

**CN1[C@@H]2[C@@](O)(CF)[C@@]21OC#N**

| product | reaction energy (kJ/mol) | barrier (kJ/mol) | kind |
|---|---|---|---|
| CN([C]OC#N)/C=C(\O)CF | -101 ± 3 | 98 ± 3 |  |
| C/N=C\C(O)([C]OC#N)CF | 56 ± 4 | 125 ± 4 |  |
| C/N=C\C(OC#N)=C(\O)CF | -184 ± 3 | 153 ± 9 |  |
| CN(/C=C(\O)CF)C(=O)C#N | -347 ± 3 | 218 ± 3 |  |

---

**C=C(CF)NC#N**

| product | reaction energy (kJ/mol) | barrier (kJ/mol) | kind |
|---|---|---|---|
| C/C(CF)=N/C#N | -19 ± 2 | 278 ± 2 | [1,3] hydrogen shift |
| C#CCF.N=C=N | 171 ± 2 | 294 ± 2 |  |
| N#CNC1(F)CC1 | 30 ± 2 | 314 ± 9 |  |
| C=C1N[C]NC1F | 50 ± 2 | 323 ± 2 |  |
| C=C=CF.N=C=N | 173 ± 2 | 325 ± 2 |  |
| C=C(CF)N1C=N1 | 255 ± 2 | 339 ± 2 |  |
| C=C1NC(=N)C1F | 43 ± 2 | 412 ± 2 |  |